Easiest reactions found, calculated (electronic energies, gas phase; reactants and products apart)

CC(O)(F)[SiH3].N/C=C/Cl
- CC(=O)[SiH3].F.N=CCCl: barrier 86 ± 3 kJ/mol, ΔE 28 ± 3 kJ/mol  (loss of hydrogen fluoride)
- C[C@@H](O)[SiH2][C@@H](Cl)[C@H](N)F: barrier 177 ± 3 kJ/mol, ΔE -119 ± 3 kJ/mol
- C[C@@](O)(F)[SiH2][C@@H](Cl)CN: barrier 194 ± 3 kJ/mol, ΔE -120 ± 3 kJ/mol  (addition)

C[C@@H]1C[C@@H]2C(=O)C(=C=S)[C@]12C
- C=CCC1C(=O)C(C=S)=C1C: barrier 230 ± 3 kJ/mol, ΔE -12 ± 3 kJ/mol

C=CO.CSC(=O)CF
- CSC(O)(CF)CC=O: barrier 91 ± 3 kJ/mol, ΔE -60 ± 3 kJ/mol  (addition)
- CS/C(=C\F)OC(C)O: barrier 169 ± 3 kJ/mol, ΔE -4 ± 3 kJ/mol  (addition)
- CSC(CF)OCC=O: barrier 248 ± 3 kJ/mol, ΔE 11 ± 3 kJ/mol  (addition)
- CS[C@@]1(CF)OC[C@@H]1O: barrier 293 ± 3 kJ/mol, ΔE 16 ± 3 kJ/mol  ([2+2] cycloaddition)

CN1O[C@@](C)(S)C[C@@]1(C)O
- CC(=S)CC(C)(O)N(C)O: barrier 173 ± 3 kJ/mol, ΔE 46 ± 3 kJ/mol
- C=N[C@](C)(O)C[C@@](C)(O)S: barrier 260 ± 9 kJ/mol, ΔE -104 ± 3 kJ/mol
- CC(=S)ON(C)C(C)(C)O: barrier 327 ± 3 kJ/mol, ΔE 26 ± 3 kJ/mol
- CC(=O)N(C)OC(C)(C)S: barrier 376 ± 3 kJ/mol, ΔE -6 ± 3 kJ/mol